Calculated barriers (gas phase, electronic energies; relative to separate molecules)

{"reactant": "CC(=C=S)OO.CC=C=CNO", "reactions_kcal_mol": [{"product": "C/C=C1\\C(=S)[C@@](C)(OO)[C@H]1NO", "barrier": 1.8, "error": 0.8, "type": "[2+2] cycloaddition"}]}

{"reactant": "C/C(O)=C(/C)OC(=N)Br", "reactions_kcal_mol": [{"product": "CC(=O)C(C)O.N#CBr", "barrier": 45.7, "error": 0.6}, {"product": "Br.C/C(O)=C(/C)OC#N", "barrier": 48.2, "error": 0.7, "type": "loss of hydrogen bromide"}, {"product": "C=C(OC=N)C(C)=[OH+].[Br-]", "barrier": 72.5, "error": 2.1, "type": "loss of bromide"}, {"product": "C=C1O[C@@H](Br)N[C@]1(C)O", "barrier": 73.3, "error": 0.6}, {"product": "C.CC(=C=O)OC(=N)Br", "barrier": 92.2, "error": 0.6, "type": "loss of methane"}]}

{"reactant": "C#CC#CC.N#CC/C=N/O", "reactions_kcal_mol": [{"product": "CC1=C=C=CC(C/C=N/O)=N1", "barrier": 38.8, "error": 0.8, "type": "[4+2] cycloaddition"}, {"product": "CC1=C=C=CN=C1C/C=N/O", "barrier": 39.1, "error": 0.8, "type": "[4+2] cycloaddition"}]}

{"reactant": "FC1=NNN1.O=C1NCCS1", "reactions_kcal_mol": [{"product": "FC1=NNN1.OC1=NCCS1", "barrier": 14.3, "error": 0.8}, {"product": "OC1(N2NN=C2F)NCCS1", "barrier": 31.0, "error": 0.8, "type": "addition"}, {"product": "OC1(N2N=C(F)N2)NCCS1", "barrier": 47.1, "error": 0.8, "type": "addition"}, {"product": "O=C(NCCS)N1NN=C1F", "barrier": 53.0, "error": 0.8}]}

{"reactant": "C/N=C1/CBCO1", "reactions_kcal_mol": [{"product": "C[N+]#CC[BH2-]C=O", "barrier": 28.5, "error": 0.5}, {"product": "CNC1=CBCO1", "barrier": 58.5, "error": 0.5, "type": "[1,3] hydrogen shift"}, {"product": "CN=C=CBCO", "barrier": 61.9, "error": 0.5}, {"product": "C=BCO/C=N\\C", "barrier": 65.7, "error": 0.5}, {"product": "C[NH+]1[B-]23COC12C3", "barrier": 80.9, "error": 0.5}]}

{"reactant": "O=C(F)C1(Cl)C=C1", "reactions_kcal_mol": [{"product": "O=C(F)C1=CC1Cl", "barrier": 39.0, "error": 0.5, "type": "[1,3] shift of a group"}, {"product": "Fc1occc1Cl", "barrier": 42.2, "error": 2.1, "type": "[1,3] shift of a group"}]}

{"reactant": "CC1CN(N)C(=C=O)N1CBr", "reactions_kcal_mol": [{"product": "CC1CN=C(C(N)=O)N1CBr", "barrier": 39.0, "error": 0.8, "type": "[1,3] shift of a group"}, {"product": "CC(CN=[NH2+])N(C#C[O-])CBr", "barrier": 47.1, "error": 2.2, "type": "ring opening"}, {"product": "C=CCN(N)C(=C=O)NCBr", "barrier": 69.8, "error": 0.8}, {"product": "CC(CN(N)C#CO)/N=C\\Br", "barrier": 74.1, "error": 0.8}]}

{"reactant": "CCN(C)/C(C)=C/CS", "reactions_kcal_mol": [{"product": "C=CC(=C)N(C)CC.S", "barrier": 38.7, "error": 0.6, "type": "loss of hydrogen sulfide"}, {"product": "CCN(C)C1(C)CCS1", "barrier": 39.9, "error": 0.6}, {"product": "CCN(C)[C@@H](C)[C@@H]1CS1", "barrier": 59.6, "error": 0.6}, {"product": "C=C([CH-]CS)[NH+](C)CC", "barrier": 70.4, "error": 0.6, "type": "[1,3] hydrogen shift"}]}